Isomers by computed energy, kJ/mol (gas phase, electronic energies; best shapes found; from a machine-learned potential, ±2 kJ/mol)

| isomer | energy |
|---|---|
| O/C=C/C1=CC1=S | 0 |
| O=CCC1=CC1=S | 7 |
| O=C/C=C1/CC1=S | 20 |
| OCC=C=C=C=S | 34 |
| OC1C=C2C=C2S1 | 105 |

| isomer | energy |
|---|---|
| CC(C)CS(C)(=O)=O | 0 |
| CCC(C)OS(C)=O | 43 |
| C=S(=O)(O)CC(C)C | 196 |
| CC(C)C=S(C)(=O)O | 201 |
| C=S(C)(=O)OC(C)C | 216 |

| isomer | energy |
|---|---|
| C[C@H](O)[C@@H](F)C#N | 0 |
| C/C(O)=C\C(=N)F | 1 |
| C[C@H](O)[C@@H]1N=C1F | 160 |
| C[C@@H]1O[C@@]2(F)N[C@@H]12 | 168 |

| isomer | energy |
|---|---|
| C=CCCS(C)(=O)=O | 0 |
| C=S1(=O)CCCCO1 | 141 |
| CC1CC=S(C)(=O)O1 | 151 |
| C=CCCS(=C)(=O)O | 193 |
| C=CCOS(=C)(C)=O | 232 |